[R]C(=C)C with hydroxyborane (addition): computed barriers against R (gas phase, no zero-point energy; relative to separate molecules; lowest routes found; ±0.02 eV)

R = dimethylphosphino: BO.C=C(C)P(C)C → CP(C)C(C)(C)BO

barrier, eV
BO.C=C(C)CC(=O)O → CC(C)(BO)CC(=O)O: 0.64
BO.C=C(C)P(C)C → CP(C)C(C)(C)BO: 0.66
BO.C=CC → CC(C)BO: 0.67
BO.C=C(C)COC → COCC(C)(C)BO: 0.69
BO.C=C(C)C → CC(C)(C)BO: 0.74
BO.C=C(C)F → CC(C)(F)BO: 0.90